Calculated reactions (gas phase, electronic energies; relative to separate molecules)

reaction, barrier (kcal/mol)
C=C1CC2(N1)ON2C -> C=C1C/C(=[N+](\C)[O-])N1 | 33 ± 1
C=C1CC2(N1)ON2C -> C=C1CN(C)C(=O)N1 | 37 ± 2
C=C1CC2(N1)ON2C -> C=NC1(O)CC(=C)N1 | 46 ± 1
CSCC(=C=O)ONC(C)N -> CC(=N)N.CSCC(=O)C=O | 19 ± 1
CSCC(=C=O)ONC(C)N -> C=C(C=O)ONC(C)N.C=S | 44 ± 1
CSCC(=C=O)ONC(C)N -> CC(N)[NH2+][O-].CSC=C=C=O | 48 ± 1
CC(C)C#CC1C=C1O -> CC(C)C=C=CC=C=O | 27 ± 1
CC(C)C#CC1C=C1O -> C=C(O)C=C=C=C(C)C | 55 ± 1
CC(C)C#CC1C=C1O -> CC(C)C#CCC=C=O | 58 ± 1
CC1=NO/C1=C(/C)F -> CC1=NC(C)(F)C1=O | 26 ± 2
CC1=NO/C1=C(/C)F -> C=C=C1ON=C1C.F | 78 ± 1
CC1=C(C)OC=NC1 -> C#N.C=C(C)C(C)=O | 45 ± 1
CC1=C(C)OC=NC1 -> C=NC=O.CC#CC | 67 ± 1
CC1=C(C)OC=NC1 -> C=C=C(C)C/N=C\O | 79 ± 1
CC1=C(C)OC=NC1 -> CC1=C(C)OCN=C1 | 91 ± 1
CC1=C(C)OC=NC1 -> CC(C)=C1CN=CO1 | 98 ± 1
CC1=NCC1O.[SiH3]C1CN1 -> C[C@@]1(N2C[C@H]2[SiH3])NC[C@H]1O | 42 ± 1
NC1(F)NCCO1 -> F.N=C1NCCO1 | 23 ± 1
NC1(F)NCCO1 -> F.NC1=NCCO1 | 23 ± 1
NC1(F)NCCO1 -> N=C(F)NCCO | 47 ± 1
NC1(F)NCCO1 -> NC(=O)NCCF | 65 ± 1
O=NC1CC(F)=NC1=S -> FC1=NC(=S)C=C1.N=O | 46 ± 1
O=NC1CC(F)=NC1=S -> O=NC1=C(S)N=C(F)C1 | 55 ± 1
O=NC1CC(F)=NC1=S -> FC1=NC2SON=C2C1 | 56 ± 2
O=NC1CC(F)=NC1=S -> O/N=C1/CC(F)=NC1=S | 56 ± 1
O=NC1CC(F)=NC1=S -> O=NC1C=C(F)N=C1S | 78 ± 1